Isomers, calculated energies in kcal/mol (electronic energies, gas phase; best shapes found; ±0.7 kcal/mol)

| isomer | energy |
|---|---|
| N#C[C@@H]1CCCB[C@H]1N | 0.0 |
| N#CC1CCC[BH-]1C=[NH2+] | 2.1 |
| N=C1[C@@H]2B[C@@H](N)[C@H]1CC2 | 10.9 |
| N[C@@H]1C2=NBCCC[C@@H]21 | 25.2 |

| isomer | energy |
|---|---|
| C=C1N=C(Cl)C12CO/C2=C/Cl | 0.0 |
| C=C1N=C(Cl)C1(C#CCl)CO | 11.8 |
| CC1=N[C@@]2(Cl)OC[C@@]12C#CCl | 14.5 |
| C=C=N/C(Cl)=C(\C#CCl)CO | 15.4 |